Computed reactions, easiest found (electronic energies, gas phase; relative to separate molecules; closed-shell steps only)

# CCC1=COCCC1(C)CCl

| product | barrier (eV) | reaction energy (eV) | kind |
|---|---|---|---|
| C=C[C@](C)(CCl)[C@H](C=O)CC | 3.23 ± 0.03 | 0.39 ± 0.03 |  |


# NC(=O)O.O=C=C1CS1

| product | barrier (eV) | reaction energy (eV) | kind |
|---|---|---|---|
| NC(=O)OC(=O)C1CS1 | 0.18 ± 0.03 | -1.72 ± 0.03 | addition |
| NC(=O)O/C([O-])=C1/C[SH+]1 | 1.38 ± 0.03 | 0.43 ± 0.03 | addition |
| O=C(O)N/C(O)=C1/CS1 | 1.51 ± 0.03 | -0.94 ± 0.03 | addition |
| NC(O)(O)C(=O)C1=CS1 | 2.63 ± 0.03 | 1.04 ± 0.03 | addition |


# C1=CCC=CC1.C=CN1OC1F

| product | barrier (eV) | reaction energy (eV) | kind |
|---|---|---|---|
| F[C@H]1N=CC[C@H]2CC=CC[C@H]2O1 | 0.66 ± 0.09 | -3.31 ± 0.04 |  |